Calculated reactions (gas phase, no zero-point energy; relative to separate molecules)

Reactant: Bn1cccc1O.N#COC1OS1
Product: N#CO[C@H]1O[BH2-][N+]2=C(O)C=C[C@H]2S1
Barrier: 33 ± 4 kJ/mol

Reactant: Bn1cccc1O.N#COC1OS1
Product: Bn1cccc1OC(=N)OC1OS1
Barrier: 181 ± 4 kJ/mol

Reactant: Bn1cccc1O.N#COC1OS1
Product: BN1CC=C[C@]1(O)[C@]1(OC#N)OS1
Barrier: 199 ± 4 kJ/mol

* * *

Reactant: CB(P)OC=S
Product: CB1OCSP1
Barrier: 176 ± 9 kJ/mol

Reactant: CB(P)OC=S
Product: CB1OC(S)P1
Barrier: 198 ± 2 kJ/mol

Reactant: CB(P)OC=S
Product: CB=P.OC=S
Barrier: 273 ± 2 kJ/mol

Reactant: CB(P)OC=S
Product: PB1CC(S)O1
Barrier: 283 ± 2 kJ/mol

Reactant: CB(P)OC=S
Product: CB=O.PC=S
Barrier: 318 ± 9 kJ/mol

Reactant: CB(P)OC=S
Product: C=S.CPB=O
Barrier: 325 ± 9 kJ/mol